Loss of ethane: 12 computed examples (electronic energies, gas phase; closed-shell steps only)

barrier in kcal/mol
- C=C(CC)/C(CN)=N\C → C=C=C(CN)N=C.CC: 89.5 ± 0.6
- CCC(N)C=C=N → CC.N#C/C=C/N: 75.8 ± 0.5
- CCC(C)(O)N(C)NC → CC.CNN(C)C(C)=O: 76.5 ± 0.6
- C=C(S)/C(C)=C(/CC)NC → C=C(S)C(C)=C=NC.CC: 113.6 ± 0.7
- CCC(O)=C=C(CC)C(O)O → CC.CCC(=C=C=O)C(O)O: 93.4 ± 0.5
- CC/C(=C\N)N(C)[SiH2]F → CC.CN([C]C=N)[SiH2]F: 92.0 ± 0.6
- C/C=C(/Br)C(C)(C)CC → C=CC(Br)=C(C)C.CC: 77.5 ± 2.1
- CCC(C)/C(=C\O)C(N)=O → C/C=C(/C=O)C(N)=O.CC: 63.0 ± 0.7
- CCC/C(=N\C)C(C)CF → C=NC(=C)C(C)CF.CC: 83.8 ± 2.1
- CCC(N)C=C=N → CC.N=C=CC=N: 102.5 ± 0.5
- C=C([SiH3])C(N)CC → C=C([SiH3])C=N.CC: 104.4 ± 0.5
- CCC(N)/C(P)=C/C(C)=O → CC.CC(=O)/C=C(\P)C=N: 109.8 ± 0.7